Easiest calculated reactions found for C=C/C=C/CC#N, by partner (gas phase, no zero-point energy; relative to separate molecules; ±3 kJ/mol)

| partner | products | barrier (kJ/mol) | reaction energy (kJ/mol) |
|---|---|---|---|
| phosphaethene | N#CCC1C=CCCP1 | 36 | -188 |
| cyclopentadiene | N#CC/C=C/[C@H]1C[C@H]2C=C[C@@H]1C2 | 70 | -103 |
| hydroxyborane | C=CCC(BO)CC#N | 73 | -120 |
| furan | N#CC/C=C/[C@H]1C[C@H]2C=C[C@@H]1O2 | 103 | -37 |
| 2-methoxybutadiene | C=C(OC)[C@H]1CCC=C[C@@H]1CC#N | 103 | -179 |
| hydrogen bromide | N#CCC/C=C\CBr | 104 | -71 |
| N,N-dimethylvinylamine | CN(C)[C@H]1CCC=C[C@@H]1CC#N | 119 | -162 |
| methanethiol | C/C=C\C(CC#N)SC | 124 | -84 |
| silane | C/C=C\C([SiH3])CC#N | 142 | -109 |
| hydrogen cyanide | C=CC(C=N)/C=C/C#N | 149 | -19 |